Computed reactions, easiest found (gas phase, electronic energies; products apart; closed-shell steps only; machine-learned potential)

Start: C=C1NC(O)(S)O1
1. C=C(O)NC(=O)S; activation energy 114 ± 2 kJ/mol; ΔE -130 ± 2 kJ/mol
2. C=C(O)NC(O)=S; activation energy 123 ± 2 kJ/mol; ΔE -121 ± 2 kJ/mol
3. C=C=O.N=C(O)S; activation energy 131 ± 2 kJ/mol; ΔE -3 ± 2 kJ/mol
4. CC(=O)NC(O)=S; activation energy 153 ± 2 kJ/mol; ΔE -204 ± 2 kJ/mol
Start: C[C@@H]1C[SiH2][C@H](F)[C@H]1C=O
1. C[C@@H]1C[Si@H](F)C[C@H]1C=O; activation energy 191 ± 3 kJ/mol; ΔE -252 ± 3 kJ/mol
2. CC1C[SiH2]C=C1C=O.F; activation energy 212 ± 3 kJ/mol; ΔE +14 ± 3 kJ/mol
3. C=CC[SiH2]C(F)/C=C/O; activation energy 240 ± 3 kJ/mol; ΔE +97 ± 3 kJ/mol
4. C=O.CC1=CC(F)[SiH2]C1; activation energy 284 ± 3 kJ/mol; ΔE +106 ± 3 kJ/mol
5. C[C@@H]1C[SiH2][C@H](F)/C1=C/O; activation energy 299 ± 3 kJ/mol; ΔE +26 ± 3 kJ/mol
6. C[C@@H]1C[SiH-][C@H](F)[C@H]1C=[OH+]; activation energy 304 ± 9 kJ/mol; ΔE +263 ± 9 kJ/mol
7. C=O.CC1C=C(F)[SiH2]C1; activation energy 306 ± 3 kJ/mol; ΔE +107 ± 3 kJ/mol
Start: CC1C/C1=C(\O)CO
1. C=C(O)C1=C(C)C1.O; activation energy 340 ± 1 kJ/mol; ΔE +84 ± 1 kJ/mol
2. C=C(O)C1=CC1C.O; activation energy 386 ± 1 kJ/mol; ΔE +98 ± 1 kJ/mol